Calculated relative energies of isomers, kJ/mol (gas phase, no zero-point energy; best shapes found)

CC(C)/C=C/N  0
C=CC(C)(C)N  7 ± 2
CC(C)=CCN  14 ± 2
CC(C)C1CN1  57 ± 2

C/C(N)=C/[N+](=O)[O-]  0
C/C(N)=C/ON=O  40 ± 2
CC(=N)/C=[N+](/[O-])O  49 ± 2
CC(N)=C=[N+]([O-])O  193 ± 2

CB(C)C(C)/C=C/O  0
C/C=C/C(O)B(C)C  6 ± 2
CC[C@@H]1O[C@H]1B(C)C  38 ± 2

C=NC#CCC=N  0
CN=C=C=CC=N  3 ± 2
C=[N+]=C=C/C=C\[NH-]  29 ± 2

C=C1C(Cl)ON=C(C)P1Br  0
CC1(N=O)C/C(=C/Cl)P1Br  79 ± 3
C=C1[CH-]ON=C(C)[P+]1(Cl)Br  87 ± 3
C=C1[N-]OC(Cl)C(C)=[P+]1Br  204 ± 9

C/C(=C\Cc1ccccc1)[N+](=O)[O-]  0
C/C(=C\Cc1ccccc1)ON=O  9 ± 4
CC1=[N+]([O-])OC1Cc1ccccc1  67 ± 4
CO[N+]([O-])=C=CCc1ccccc1  215 ± 4